Calculated relative energies of isomers, kJ/mol (electronic energies, gas phase; best shapes found; machine-learned potential)

| isomer | energy |
|---|---|
| C=N/C([SiH3])=C\C | 0 |
| C=N/C([SiH3])=C/C | 7 ± 2 |
| C/N=C1\[SiH2]C1C | 76 ± 2 |

---

| isomer | energy |
|---|---|
| CSC/C(C=S)=N\O | 0 |
| CSC/C(=C\S)N=O | 48 ± 2 |
| C=[S+]C/C(CS)=N\[O-] | 198 ± 9 |